Loss of ethanol, calculated barrier and reaction energy (gas phase, electronic energies; products apart; closed-shell steps only; ±0.6 kcal/mol)

barrier, reaction energy in kcal/mol
CCOC(O)C=N | CCO.N=CC=O | 47.1 | +16.1
CCOC(C#N)(CC)COC | CC/C(C#N)=C\OC.CCO | 70.5 | +8.8
C[C@H](O)[C@@H](S)C(C)(C)C | CC(C)(C)C=S.CCO | 77.2 | +22.9
CCOC(O)C=N | CCO.N=C=CO | 84.4 | +38.3